Easiest reactions found, calculated (gas phase, electronic energies; ±3 kJ/mol)

reaction, reaction energy, barrier (kJ/mol)
CCC(=O)[C@H]1[C@H](N)[C@@H]1O>>CCC1=C[C@@H](O)[C@@H](N)O1  -44  147
CCC(=O)[C@H]1[C@H](N)[C@@H]1O>>CC/C(O)=C1\[C@H](N)[C@@H]1O  +113  304
CCC(=O)[C@H]1[C@H](N)[C@@H]1O>>C/C=C(\O)[C@H]1[C@H](N)[C@@H]1O  +64  319
CC1CCCN(F)P1C>>CC1CCCN=P1(C)F  -282  87
CC1CCCN(F)P1C>>CC1CC[CH-]N[P+]1(C)F  -44  236
CC1CCCN(F)P1C>>C=PC(C)CCCNF  +135  259
CC1CCCN(F)P1C>>C=NP(C)C(C)CCF  -86  349